Easiest reactions found, calculated (electronic energies, gas phase; reactants and products apart; closed-shell steps only; from a machine-learned potential)

Start: CCOC/N=C(\C)C(C)Cl

| product | reaction energy (kcal/mol) | barrier (kcal/mol) | kind |
|---|---|---|---|
| C=N[C@@H](C)[C@H](C)Cl.CC=O | 9.5 ± 0.7 | 47.9 ± 0.7 | loss of acetaldehyde |
| C=NC(=C)C(C)Cl.CCO | 21.3 ± 0.7 | 53.7 ± 0.7 | loss of ethanol |
| CCOCN/C(C)=C(\C)Cl | 4.0 ± 0.7 | 64.9 ± 0.7 | [1,3] hydrogen shift |

Start: BC1=CCCC1(C)Br

| product | reaction energy (kcal/mol) | barrier (kcal/mol) | kind |
|---|---|---|---|
| BC1=CCCC1=C.Br | 21.6 ± 0.6 | 36.7 ± 0.6 | loss of hydrogen bromide |
| BC1=CCC=C1C.Br | 17.8 ± 0.6 | 38.3 ± 0.6 | loss of hydrogen bromide |
| C[C@@]1(Br)CC[C@H]2B[C@@H]21 | 51.1 ± 0.6 | 60.1 ± 0.6 |  |
| BC1=C(Br)CC=C1.C | 21.6 ± 0.6 | 80.7 ± 0.6 | loss of methane |

Start: C[C@@H]1C=C(Cl)[C@@](C)(F)CC1

| product | reaction energy (kcal/mol) | barrier (kcal/mol) | kind |
|---|---|---|---|
| CC1=CC(Cl)=C(C)CC1.F | 9.9 ± 0.7 | 58.5 ± 0.7 | loss of hydrogen fluoride |
| C/C(F)=C/CC(C)/C=C/Cl | 23.0 ± 0.7 | 91.2 ± 2.1 |  |
| CC/C(C)=C\C(Cl)=C(/C)F | 21.4 ± 0.7 | 108.7 ± 2.1 |  |

Start: C[C@@H](N)[C@@]12C(F)=NC[C@@H]1[C@H]2[SiH3]

| product | reaction energy (kcal/mol) | barrier (kcal/mol) | kind |
|---|---|---|---|
| C[C@@H](N)C1=C(F)N=CC[C@H]1[SiH3] | -3.5 ± 0.8 | 57.9 ± 0.8 |  |
| C[C@@H](N)C1=C(F)NC=C[C@H]1[SiH3] | -2.5 ± 0.8 | 68.3 ± 0.8 |  |

Start: C1NC2=C1CN2.NC(O)C(O)=S

| product | reaction energy (kcal/mol) | barrier (kcal/mol) | kind |
|---|---|---|---|
| N[C@@H](O)C(=O)S[C@]12NC[C@H]1CN2 | -71.7 ± 0.9 | -2.5 ± 0.9 | addition |
| N[C@@H](O[C@]12CN[C@H]1NC2)C(O)=S | -56.9 ± 0.9 | 50.4 ± 1.2 | addition |

Start: CSCOC(=O)Cl

| product | reaction energy (kcal/mol) | barrier (kcal/mol) | kind |
|---|---|---|---|
| C=O.CSC(=O)Cl | 18.2 ± 0.5 | 54.3 ± 0.6 | loss of formaldehyde |
| OC1(Cl)CSCO1 | 3.4 ± 0.5 | 85.1 ± 0.5 |  |
| C=S.COC(=O)Cl | 26.4 ± 0.5 | 88.5 ± 0.5 |  |
| O=C(Cl)CSCO | 3.5 ± 0.5 | 89.6 ± 0.5 |  |
| CSC=O.O[C]Cl | 60.2 ± 0.5 | 100.2 ± 0.5 |  |

Start: NC1(N)[C@@H]2[C@@H](C=S)[C@@]21N

| product | reaction energy (kcal/mol) | barrier (kcal/mol) | kind |
|---|---|---|---|
| N[C]C(C=S)C=C(N)N | 0.4 ± 0.6 | 26.7 ± 0.6 |  |
| NC(N)=C(N)/C=C\C=S | -39.7 ± 0.6 | 29.5 ± 2.1 |  |

Start: CCBOC.COC(N)F

| product | reaction energy (kcal/mol) | barrier (kcal/mol) | kind |
|---|---|---|---|
| CCB(COC(N)F)OC.[H][H] | 6.8 ± 0.7 | 49.8 ± 0.7 |  |
| CC.COBC(N)(F)OC | 3.6 ± 0.7 | 62.8 ± 0.8 |  |